Calculated reactions, lowest barriers found (gas phase, no zero-point energy; products apart; machine-learned potential, ±3 kJ/mol)

# C=C(C#N)C(C)[SiH3]
1. C[C@@H]1[SiH2][C@]1(C)C#N; barrier 214 kJ/mol   ΔE = 28 kJ/mol
2. C[C@@H]1[SiH2][C@@]1(C)C#N; barrier 218 kJ/mol   ΔE = 32 kJ/mol
3. C=C1/C(=N/[SiH3])C1C; barrier 319 kJ/mol   ΔE = 151 kJ/mol
4. C=C(C#N)[SiH2]CC; barrier 405 kJ/mol   ΔE = -34 kJ/mol
# CCC(C#CC#N)CN
1. C=N.CCC=C=CC#N; barrier 207 kJ/mol   ΔE = 98 kJ/mol
2. C=C(C#CC#N)CC.N; barrier 245 kJ/mol   ΔE = 52 kJ/mol
3. C=C.N#CC=C=CCN; barrier 256 kJ/mol   ΔE = 121 kJ/mol
4. C[C@@H]1C(=C=C=N)[C@H]1CN; barrier 422 kJ/mol   ΔE = 174 kJ/mol
5. C=N.CCCC#CC#N; barrier 424 kJ/mol   ΔE = 95 kJ/mol